Computed reactions, easiest found (gas phase, electronic energies; reactants and products apart; closed-shell steps only)

reaction, barrier, reaction energy (kcal/mol)
C=NC(C)N=S.CC(C)=C(Cl)Br >> C=N/C(C)=N/SC(C)(C)C(Cl)Br  19.4 ± 2.2  -50.0 ± 2.2
C=NC(C)N=S.CC(C)=C(Cl)Br >> C=N/C(C)=N\SC(Cl)(Br)C(C)C  22.9 ± 2.2  -44.6 ± 2.2
C#C/C=N\C.O=C/C=C/O >> C/N=C\C=C\C(C=O)C=O  29.1 ± 0.7  -36.5 ± 0.7
C#C/C=N\C.O=C/C=C/O >> CN=C=C=CC(C=O)CO  37.1 ± 0.7  -12.0 ± 0.7
C#C/C=N\C.O=C/C=C/O >> C/N=C\C1=C[C@H](C=O)[C@H]1O  42.5 ± 2.1  -23.5 ± 0.7
N=C(CC1CC1)c1ccc(C(F)(F)F)cc1 >> CC1CC1.N#Cc1ccc(C(F)(F)F)cc1  103.0 ± 1.1  9.6 ± 1.1
CC=C1OCO1 >> C=O.CC=C=O  40.8 ± 0.2  2.8 ± 0.3
CC=C1OCO1 >> CC[C@@]12O[C@H]1O2  77.6 ± 0.3  34.0 ± 0.3
C#CCC=N.C#N >> N=CC=C=CC=N  34.2 ± 0.5  -14.2 ± 0.5
C#CCC=N.C#N >> C#C/C=C/NC=N  38.9 ± 0.5  -16.8 ± 0.5
C#CCC=N.C#N >> C#CC/C=N/C=N  52.4 ± 0.5  -9.2 ± 0.5
C#CCC=N.C#N >> N=CCC1=CC=N1  72.1 ± 0.5  19.4 ± 0.5
CC=N.CNC >> CC(N)N(C)C  36.3 ± 0.4  -17.1 ± 0.4
CC=N.CNC >> CNC(C)NC  72.5 ± 0.4  -15.1 ± 0.4
CC=N.CNC >> C.CN(C)C=N  72.7 ± 0.4  -11.8 ± 0.4
CC=N.CNC >> C.CNCC=N  105.4 ± 0.4  -3.1 ± 0.4